Isomers by computed energy, kcal/mol (electronic energies, gas phase; best shapes found)

isomer,energy
CNC1=CC=NCB1,0.0
C[N+]#C[BH-]1CC=NC1,8.9 ± 0.6
C/N=C1\BCN=CC1,15.3 ± 0.6
C=N[C@]12BCN[C@H]1C2,28.4 ± 0.6
C=C/N=C\[BH2-]C#[N+]C,29.2 ± 0.6
C/N=C\CC1=[N+]2C[BH-]12,38.1 ± 0.6

isomer,energy
Cc1ccc(CC(N)=O)cc1,0.0
Cc1ccc(CC(=N)O)cc1,10.9 ± 0.8
CC1=CC/C(=C\C(=N)O)C=C1,39.6 ± 0.8
CC1=C[C@H]2[C@@H](C=C1)[C@@H]2C(=N)O,46.7 ± 0.8
CC1=CCC2(C=C1)CC(O)=N2,54.2 ± 0.8

isomer,energy
N#CB1OCC=C(CF)CO1,0.0
C=C(/C=[O+]\[B-]1(C#N)CO1)CF,62.8 ± 0.8
N#C[B-]1([O+]2C=C(CF)C2)CO1,88.8 ± 0.8

isomer,energy
C[C@@H]1C(=N)SCC[C@@H]1F,0.0
C=C[C@H](F)[C@H](C)C(N)=S,9.6 ± 0.6
C[C@@H]1C(=N)[C@@H](CS)[C@@H]1F,24.8 ± 0.6
CC1=C(N)[C@@H](CS)[C@@H]1F,26.0 ± 0.6
C[C@H]1[C@@H](F)[C@@H]2CS[C@]12N,27.3 ± 0.6

isomer,energy
C[C@]12CC[C@H](C1)C(=O)C2,0.0
CC1=CC(=O)C(C)CC1,2.9 ± 0.4
CC1=CCC(C)C(O)=C1,15.3 ± 0.4
CCC/C=C(/C)C=C=O,31.2 ± 0.4
C/C=C/C/C(C)=C\C=O,31.8 ± 0.4
C/C=C\C/C(C)=C\C=O,32.8 ± 0.4
C[C@H]1CC[C@@]2(C)C(=O)[C@@H]12,34.0 ± 0.4
C=C/C(C)=C\C(O)=C/C,37.4 ± 0.4

isomer,energy
N#C/C(S)=C(\N)C=O,0.0
N#C[C@H]1S[C@]1(N)C=O,6.1 ± 0.6
N#CC(=S)/C(N)=C\O,7.6 ± 0.6
N=C=C(S)C(=N)C=O,24.8 ± 0.6
N=C1S/C1=C(/N)C=O,27.0 ± 0.6